Loss of ketene, calculated (gas phase, electronic energies; products apart; closed-shell steps only; from a machine-learned potential)

(reaction energy; kJ/mol)
BOC(C=C)(CC)C(C)=O>>BO/C(=C\C)CC.C=C=O  101 ± 3
C=COC(C)(C)C#COC>>C=C=O.COC=C=C(C)C  -17 ± 2
C=CB(C)C(=C=O)OC(C)=O>>C=C=O.C=CB(C)C(O)=C=O  180 ± 3
C#CO/C(C=C)=C(\O)C(C)O>>C=C=C=C(O)C(C)O.C=C=O  10 ± 2
C=CB(C)C(=C=O)OC(C)=O>>C=C=O.C=CB(C)C(=O)C=O  185 ± 3
C=C(O)CC1=CCO1>>C=C1CCO1.C=C=O  51 ± 1